Calculated relative energies of isomers, eV (gas phase, electronic energies; best shapes found; ±0.03 eV)

CS(=O)/C=C\C(CCl)CC=O < CS(=O)/C=C/C(CCl)CC=O < C=COC(/C=C/CCl)S(C)=O < [CH2-][S+]1OCCOC1/C=C/CCl < C=COC(/C=C/CCl)[S+]([CH2-])O
0.00, 0.02, 0.74, 1.54, 2.08